Easiest reactions found, calculated (electronic energies, gas phase; reactants and products apart; closed-shell steps only; from a machine-learned potential)

reaction, barrier, reaction energy (kJ/mol)
NCC[C@]1(O)C[C@H](N)C1>>N.NCCC1(O)C=CC1,291 ± 3,+90 ± 3
NCC[C@]1(O)C[C@H](N)C1>>C=C[C@]1(O)C[C@H](N)C1.N,299 ± 3,+60 ± 3
NCC[C@]1(O)C[C@H](N)C1>>NCCC1=CC(N)C1.O,301 ± 3,+73 ± 3
NCC[C@]1(O)C[C@H](N)C1>>CC(O)(CC=N)CCN,368 ± 3,-49 ± 3
NCC[C@]1(O)C[C@H](N)C1>>CCN.NC1CC(=O)C1,377 ± 3,+43 ± 3
C=C1NC1(N)CC>>C=C(N)C(=N)CC,71 ± 2,-128 ± 2
C=C1NC1(N)CC>>C=C1N=C1CC.N,202 ± 2,+85 ± 2
C=C1NC1(N)CC>>C#CC(N)(N)CC,358 ± 2,-13 ± 2
N=C=C1CCC1(F)F>>F.N#CC1=C(F)CC1,221 ± 2,-21 ± 2
N=C=C1CCC1(F)F>>N=C(F)C1=C(F)CC1,232 ± 2,-41 ± 2
N=C=C1CCC1(F)F>>FC1(F)CCC12C=N2,270 ± 2,+61 ± 2
N=C=C1CCC1(F)F>>F.N=C=C1CC=C1F,278 ± 2,+105 ± 2
N=C=C1CCC1(F)F>>N=CC1=CCC1(F)F,364 ± 2,-21 ± 2
N=C=C1CCC1(F)F>>N=C[C@@]12C[C@@H]1C2(F)F,395 ± 9,+59 ± 2
CC1(C)OPC12C=C2>>CC(C)=C1C=C1.O=P,201 ± 2,+122 ± 2
CC1(C)OPC12C=C2>>C=C(C)OPC1=CC1,208 ± 3,+15 ± 2
CC1(C)OPC12C=C2>>CC1(C)OPC2C=C21,212 ± 9,-17 ± 2
C=C1C/C1=C/C(C)SC>>C/C=C/C1=C(CSC)C1,170 ± 3,0 ± 3
C=C1C/C1=C/C(C)SC>>C=C1CC1/C=C/C.C=S,171 ± 3,+85 ± 3
C=C1C/C1=C/C(C)SC>>CS/C(C)=C\C1=C(C)C1,193 ± 3,-11 ± 3
C=C1C/C1=C/C(C)SC>>C=C1CC1(/C=C/C)SC,235 ± 9,-35 ± 3
CC[C@@]1(N=N)O[C@@H]1C>>C=CO/C(CC)=N\N,151 ± 2,-39 ± 2
CC[C@@]1(N=N)O[C@@H]1C>>CCC1=NNC(C)O1,193 ± 9,-135 ± 2
CC[C@@]1(N=N)O[C@@H]1C>>C=CC(O)(CC)N=N,263 ± 2,-48 ± 2
CC[C@@]1(N=N)O[C@@H]1C>>CCC1(C(C)O)N=N1,281 ± 2,-30 ± 2
CC[C@@]1(N=N)O[C@@H]1C>>CC/C(C=O)=N/NC,307 ± 2,-81 ± 2
C=C(O)C(Cl)(C#N)CC>>C=C=O.CCC(Cl)=C=N,242 ± 3,+174 ± 3
C=C(O)C(Cl)(C#N)CC>>C/C(O)=C(\Cl)C#N.C=C,250 ± 3,+89 ± 3
C=C(O)C(Cl)(C#N)CC>>CCC(Cl)(C#N)C(C)=O,258 ± 3,-46 ± 3
C=C(O)C(Cl)(C#N)CC>>C=C.C=C(O)C(Cl)=C=N,288 ± 3,+215 ± 3
C#CCC(=O)S.CC1=C2SNC2=CO1>>C=C(CC(=O)S)[C@@H]1OC(C)=C2S3=N[C@]213,115 ± 4,-166 ± 4
C=C(NCF)N(C)N>>C=NC(=C)N(C)N.F,177 ± 3,+73 ± 2
C=C(NCF)N(C)N>>C/C(=N/CF)N(C)N,232 ± 2,-4 ± 2
C=C(NCF)N(C)N>>C=NC(=C)NCF.N,298 ± 2,-30 ± 2
F/N=C1/COO1.O=C=C1CCO1>>O=C1OOC/C(=N/F)C12CCO2,94 ± 4,-290 ± 4
C=C1C[C@@H](Cl)[C@@H]1CO>>C=O.CC1=CC(Cl)C1,195 ± 2,+82 ± 2
C=C1C[C@@H](Cl)[C@@H]1CO>>C=C1CC(Cl)C1=C.O,282 ± 2,+47 ± 2
C=C1C[C@@H](Cl)[C@@H]1CO>>OC[C@@]12C[C@@H]1C[C@H]2Cl,307 ± 2,+30 ± 2
C=C1C[C@@H](Cl)[C@@H]1CO>>OC[C@H]1[C@H](Cl)[C@H]2C[C@H]21,313 ± 9,+39 ± 2
C=C1C[C@@H](Cl)[C@@H]1CO>>Cl[C@@H]1C[C@@H]2COC[C@H]21,362 ± 2,+56 ± 2
C=C1C[C@@H](Cl)[C@@H]1CO>>C=C1CC(Cl)C1.C=O,394 ± 2,+85 ± 2
C=C1C[C@@H](Cl)[C@@H]1CO>>C#C[C@@H](CO)[C@@H](C)Cl,460 ± 2,+33 ± 2
CC1=C(C)[O+]([BH-]2OC(F)C2=O)C1>>C=C(C)/C(C)=[O+]\[BH-]1OC(F)C1=O,115 ± 4,-84 ± 4
CC1=C(C)[O+]([BH-]2OC(F)C2=O)C1>>C=C=C(C)COBC(=O)C(O)F,174 ± 4,-53 ± 4
CC1=C(C)[O+]([BH-]2OC(F)C2=O)C1>>C/C1=C(\C)OC(F)C(=O)BOC1,175 ± 4,-134 ± 4